Computed reactions and their energies (electronic energies, gas phase; reactants and products apart; closed-shell steps only; from a machine-learned potential)

reaction, reaction energy (kJ/mol)
C[SiH2]/C=N/P.O=C(CP)CCl >> C[SiH2]C(NP)O/C(=C/Cl)CP  -16 ± 3
C[SiH2]/C=N/P.O=C(CP)CCl >> C[SiH2][C@@H](N=P)O[C@H](CP)CCl  -13 ± 3
C[SiH2]/C=N/P.O=C(CP)CCl >> C/[SiH]=C\N(P)C(O)(CP)CCl  36 ± 3
C[SiH2]/C=N/P.O=C(CP)CCl >> CP.C[SiH](/C=N/P)C(=O)CCl  -4 ± 3
NCC(Cl)(CN)N=O >> NCC(Cl)(C=[NH2+])N[O-]  111 ± 9
NCC(Cl)(CN)N=O >> NCC1(Cl)CNN1O  66 ± 2
CCS/N=C\N.S=C1CSNO1 >> CCSN(CN)SC1=CSNO1  51 ± 4
CCS/N=C\N.S=C1CSNO1 >> CCSN(C=N)SC1CSNO1  -5 ± 4
CCS/N=C\N.S=C1CSNO1 >> C[C@@H](S/N=C\N)[C@]1(S)CSNO1  -75 ± 4